Easiest reactions found, calculated (gas phase, electronic energies; relative to the pair in contact; products in contact; ±0.5 kcal/mol)

# C=CCC#N.C[S-]

| product | reaction energy (kcal/mol) | barrier (kcal/mol) | kind |
|---|---|---|---|
| C=C[CH-]C#N.CS | +5 | 8 | hydrogen transfer between molecules |
| C=CSC.[CH2-]C#N | +22 | 37 | substitution at carbon |
| C=C=C.CS.[C-]#N | +32 | 68 | loss of cyanide |
| C#C.CC#N.C[S-] | +31 | 72 | loss of acetylene |
| N#CCCCC[S-] | -24 | 83 | addition |


# C=CCF.C[S-]

| product | reaction energy (kcal/mol) | barrier (kcal/mol) | kind |
|---|---|---|---|
| C=CCSC.[F-] | -11 | 15 |  |
| C=CSC.[CH2-]F | +54 | 64 | substitution at carbon |


# C=Cc1ccncc1.C[S-]

| product | reaction energy (kcal/mol) | barrier (kcal/mol) | kind |
|---|---|---|---|
| CSCC=C1C=C[N-]C=C1 | 0 | 4 | addition |
| C#C.CS.[c-]1ccncc1 | +74 | 90 | loss of acetylene |


# C=CF.C=[NH2+]

| product | reaction energy (kcal/mol) | barrier (kcal/mol) | kind |
|---|---|---|---|
| FC1CC[NH2+]1 | -16 | 23 | [2+2] cycloaddition |
| [NH2+]=CCCF | -27 | 31 | addition |
| [NH3+]C/C=C/F | -17 | 35 | addition |
| CC(F)C=[NH2+] | -26 | 35 | addition |
| C=[NH+]C(C)F | -19 | 37 | addition |
| C=C[NH2+]CF | -8 | 54 |  |
| C=[NH+]CCF | -16 | 55 | addition |